Loss of isocyanic acid: 7 computed examples (gas phase, electronic energies; products apart)

barrier, reaction energy in kJ/mol
- CC(C)[C@@H]1N[C@@]12NO2 → CC(C)C=N.N=C=O: 95 ± 9, -308 ± 2
- CC(O)/C(=N/O)OC#N → CC(O)C#[N+][O-].N=C=O: 116 ± 3, -9 ± 3
- CBC(C)OC#N → CB=CC.N=C=O: 184 ± 2, 27 ± 2
- C[C@@H]1[C@@H](OC#N)[C@H](C)N[C@@H]1O → CC1=C[C@@H](C)[C@@H](O)N1.N=C=O: 154 ± 3, -49 ± 3
- NC(=O)C1C=CC=CC1=O → N=C=O.Oc1ccccc1: 119 ± 3, -3 ± 3
- NC(=O)C1C=CC=CC1=O → N=C=O.O=C1C=CCC=C1: 221 ± 3, 69 ± 3
- CBC(C)OC#N → C=CBC.N=C=O: 100 ± 2, -40 ± 2